Loss of hydrogen fluoride: 6 computed examples (electronic energies, gas phase; products apart; closed-shell steps only; ±3 kJ/mol)

barrier, reaction energy in kJ/mol
CO[C@](N)(F)[C@@H](C)CCl | CO/C(N)=C(/C)CCl.F | 159 | 88
CSC(O)(F)OC=O | CSC(=O)OC=O.F | 159 | -13
CN(C)[C@](O)(F)[C@H](F)S | CN(C)/C(O)=C(\F)S.F | 177 | 87
CCC1(F)CCOCO1 | F.[CH]OCCC(=O)CC | 254 | 298
CCNCC(Br)C(F)=C=C=O | CCNCC(Br)=C=C=C=O.F | 283 | 101
C=C(F)C(CF)PCF | C#CC(CF)PCF.F | 335 | 119